Lowest calculated barriers found (gas phase, electronic energies; reactants and products apart; machine-learned potential)

O=C1OC(=S)C2ON12

| product | barrier (kcal/mol) | reaction energy (kcal/mol) | kind |
|---|---|---|---|
| O=C1NC(=O)C(=S)O1 | 37.1 ± 2.1 | -77.1 ± 0.6 |  |
| O=C=NC=O.O=C=S | 37.1 ± 2.1 | -74.7 ± 0.6 |  |
| O=C=NC1OSC1=O | 40.4 ± 2.1 | -34.5 ± 0.6 |  |
| O=C=NOC1SC1=O | 47.4 ± 0.6 | 11.7 ± 0.6 |  |

---

C/C=C(\F)CS.CC1(F)BO1

| product | barrier (kcal/mol) | reaction energy (kcal/mol) | kind |
|---|---|---|---|
| C/C=C(\F)CSBOC(C)F | 16.9 ± 0.8 | -59.0 ± 0.8 |  |
| C[C@@H](B1O[C@]1(C)F)[C@@H](F)CS | 17.0 ± 0.8 | -32.3 ± 0.8 | addition |
| C/C=C(/CS)OC(C)(F)BF | 37.8 ± 0.8 | -40.1 ± 0.8 |  |

---

O=C1C=C(F)N1O

| product | barrier (kcal/mol) | reaction energy (kcal/mol) | kind |
|---|---|---|---|
| O=C=C/C(F)=N/O | 6.9 ± 0.5 | -16.1 ± 0.5 | ring opening |
| O=C1[C@@H]2N1[C@]2(O)F | 44.9 ± 0.5 | -17.2 ± 0.5 |  |
| O=C1N=C(F)C1O | 47.1 ± 0.5 | -37.7 ± 0.5 | [1,3] shift of a group |
| OC12C=C(F)N1O2 | 55.7 ± 0.5 | 27.4 ± 0.5 |  |
| O=C1CC2(F)ON12 | 65.2 ± 0.5 | 1.6 ± 0.5 |  |

---

CC[Si@@H]1NCC[C@H]1[C@@](N)(O)F

| product | barrier (kcal/mol) | reaction energy (kcal/mol) | kind |
|---|---|---|---|
| CC[Si@@H]1NCC[C@H]1C(N)=O.F | 22.6 ± 0.8 | -2.8 ± 0.8 | loss of hydrogen fluoride |
| CC[Si@@H]1NCC[C@H]1C(=O)F.N | 39.6 ± 0.8 | 2.0 ± 0.8 | loss of ammonia |
| CC[Si@@H]1NCC[C@H]1C(=N)F.O | 59.4 ± 0.8 | 13.1 ± 0.8 | loss of water |
| CC[SiH]1NCC/C1=C(/N)F.O | 67.2 ± 0.8 | 21.4 ± 0.8 | loss of water |